Calculated relative energies of isomers, kcal/mol (gas phase, no zero-point energy; best shapes found)

CC(N)=C=CC(=S)Cl  0.0
CC(=N)C#CC(S)Cl  9.3 ± 0.6
CC(=[NH2+])C=C=C([S-])Cl  11.0 ± 0.6
C=C(N)C#CC(S)Cl  12.5 ± 0.6
CC(N)=C=C=C(S)Cl  13.9 ± 0.6

C#CN(C#CCl)[SiH2]C  0.0
C[SiH2][N+]1=C=C(Cl)C=[C-]1  14.7 ± 2.1
C#C[N+](/[C-]=C/Cl)=[SiH]\C  30.5 ± 2.1
C=[C-]/[N+](C#CCl)=[SiH]/C  38.0 ± 2.1

CNC/C(C=O)=C\Cl  0.0
C=NC/C(=C\O)CCl  0.8 ± 0.6
CN1CCC1(Cl)C=O  3.3 ± 0.6
CN1CC(Cl)(C=O)C1  9.0 ± 0.6
CN1CC1(C=O)CCl  10.4 ± 0.6
C=[N+](C)/C(=C\[O-])CCl  13.5 ± 0.6
C=[N+](C)/C(=C/[O-])CCl  15.6 ± 0.6

CC1=N[C@H]2NC[C@]1(C)SS2  0.0
C=NC(=S)NC(C)C(C)=S  12.6 ± 0.7
C=NC1NC(C)=C(C)SS1  14.8 ± 0.7
C=NC(=S)N/C(C)=C(/C)S  16.8 ± 0.7
C=N/C=N/C(C)=C(/C)SS  28.3 ± 0.7

CC[C@](N)(O)[C@@]12OCC[C@@H]1S2  0.0
CCOC(=C=S)C(N)(O)CC  29.1 ± 0.8
CCO[C@]1(C=S)O[C@@]1(N)CC  30.4 ± 0.8

CC(C)(Cl)CBr  0.0
CC(CCl)CBr  3.3 ± 0.4
CCC(C)(Cl)Br  3.5 ± 0.4
CC(C)C(Cl)Br  5.7 ± 0.4
C[C-](C)C[Br+]Cl  73.9 ± 2.0